Computed reactant, transition state and product (electronic energies, gas phase; ±0.02 eV)

C#CC1(C)CC=CN1 → C#CC(=C)CCC=N

17
reactant, positions in Å
C 0.9 -1.4 -2.5
C 0.5 -0.9 -1.5
C 0.1 -0.3 -0.2
C 0.6 -1.2 1.0
C 0.6 1.1 -0.0
C -0.6 1.8 0.7
C -1.6 1.0 0.6
N -1.4 -0.2 -0.1
H 1.2 -1.9 -3.4
H 1.7 -1.2 0.9
H 0.3 -0.7 1.9
H 0.2 -2.2 0.9
H 0.7 1.6 -1.0
H 1.5 1.2 0.5
H -0.5 2.8 1.2
H -2.6 1.1 1.0
H -1.8 -1.0 0.2

17
transition state, 3.01 eV above the reactant
C 0.9 -1.6 -2.5
C 0.6 -1.1 -1.5
C 0.2 -0.4 -0.2
C 0.6 -1.1 1.0
C 0.6 1.1 -0.1
C -0.4 1.4 1.0
C -1.6 0.9 0.5
N -1.3 -0.2 -0.1
H 1.1 -2.1 -3.4
H 1.6 -0.9 1.4
H -0.0 0.5 1.7
H 0.3 -2.1 1.2
H 0.5 1.6 -1.0
H 1.7 1.1 0.2
H -0.3 2.4 1.4
H -2.6 1.0 1.0
H -1.9 -1.0 -0.3

17
product, +0.40 eV relative to the reactant
C 2.2 -1.5 -2.4
C 1.6 -1.1 -1.4
C 0.8 -0.7 -0.3
C 0.5 -1.6 0.7
C 0.4 0.8 -0.3
C -0.3 1.3 0.9
C -1.8 0.9 0.9
N -2.3 0.3 -0.0
H 2.8 -1.7 -3.2
H -0.1 -1.3 1.5
H 0.2 0.9 1.8
H 0.8 -2.6 0.6
H -0.2 0.9 -1.2
H 1.4 1.3 -0.4
H -0.3 2.4 0.9
H -2.3 1.2 1.9
H -3.3 0.2 0.2

Bond lengths, start to saddle to product (Å; atoms in order): C3–N8 1.48, 1.52, 3.32; C4–H11 1.09, 1.86, 2.77; C6–H11 2.89, 1.22, 1.09